[3+2] cycloaddition, calculated barrier and reaction energy (gas phase, no zero-point energy; relative to separate molecules; closed-shell steps only; ±3 kJ/mol)

barrier, reaction energy in kJ/mol
- N#CCS(=O)(=O)Cl.O=[N+]([O-])O → O=S(=O)(Cl)CC1=NON(O)O1: 191, +97
- C#[N+][O-].CC#CCS(=O)(=O)Cl → Cc1cnoc1CS(=O)(=O)Cl: 63, -330
- C=[N+]=[N-].C[Si](C)(C)CS(=O)(=O)Cl → C[Si](C)(C)CS1(=O)(Cl)CN=NO1: 230, +150
- N=C(Cl)CF.O=[N+]=C=C[O-] → O=CC1=NOC(Cl)(CF)N1: 44, -202
- C=[O+][O-].O=S(=O)(Cl)Cc1ccncc1 → O=S(=O)(Cl)CC1=CC=N[C@@H]2OOC[C@H]12: 33, -144
- C#[N+][O-].N#CCCS(=O)(=O)Cl → O=S(=O)(Cl)CCc1ncno1: 57, -231
- CS(=O)(=O)Cl.[N-]=[N+]=N → CS1(=O)(Cl)NN=NO1: 259, +192
- C#[N+][O-].CC#CCS(=O)(=O)Cl → Cc1oncc1CS(=O)(=O)Cl: 63, -342
- O=S(=O)(Cl)COc1ccccc1.[N-]=[N+]=N → O=S(=O)(Cl)COC1=CC=C[C@@H]2NN=N[C@H]12: 150, +38
- C#[N+][O-].O=S(=O)(Cl)CC1CC1 → O=S1(Cl)(CC2CC2)OC=NO1: 143, +8